Lowest calculated barriers found (gas phase, electronic energies; relative to separate molecules; from a machine-learned potential, ±0.8 kcal/mol)

Start: CC1([SiH3])C=C1.CC1N=C1C=O
  C[C@H]1N2[C@H]3[C@H]([C@]3(C)[SiH3])[C@@]12C=O   Ea = 25.9 kcal/mol, ΔE -54.9 kcal/mol
  CC1N=C1CO[SiH2]C1(C)C=C1   Ea = 33.3 kcal/mol, ΔE -47.1 kcal/mol
  CC1N/C1=C\O[SiH2]C1(C)C=C1   Ea = 35.1 kcal/mol, ΔE -44.7 kcal/mol